Calculated reaction energies (gas phase, no zero-point energy; products apart; ±3 kJ/mol)

Reactions of NC1(Cl)CCCC=C1C=O
→ Cl.N=C1CCCC=C1C=O: ΔE = +70 kJ/mol  (loss of hydrogen chloride)
→ O=C[C@]12CCCC[C@@]1(Cl)N2: ΔE = +81 kJ/mol

---

Reactions of C=C(C)C(Cl)=C=COC
→ CO/C=C1\CC(C)=C1Cl: ΔE = -30 kJ/mol  (ring closure (ring of 4))
→ C#CC(Cl)C(=C)C.C=O: ΔE = +78 kJ/mol  (loss of formaldehyde)
→ C=C(C)/C(Cl)=C(/C)C=O: ΔE = -144 kJ/mol  ([1,3] shift of a group)
→ C#C/C(Cl)=C(/C)COC: ΔE = +21 kJ/mol  ([1,5] shift of a group)
→ COC#CC(Cl)=C(C)C: ΔE = +32 kJ/mol  ([1,5] hydrogen shift)
→ C=C=C.COCC#CCl: ΔE = +222 kJ/mol